Calculated reactions, lowest barriers found (gas phase, electronic energies; reactants and products apart; closed-shell steps only; machine-learned potential)

# CC(CF)C1=NCC1

| product | barrier (kJ/mol) | reaction energy (kJ/mol) | kind |
|---|---|---|---|
| C=NC(=C)C(C)CF | 155 ± 2 | -5 ± 2 | ring opening |
| C=C.CC(C#N)CF | 228 ± 9 | 5 ± 2 | retro-[2+2] cycloaddition |
| C=C(C)C1=NCC1.F | 252 ± 2 | 32 ± 2 | loss of hydrogen fluoride |
| C/C(CF)=C1\CCN1 | 319 ± 2 | 15 ± 2 | [1,3] hydrogen shift |
| C=CC1=NCC1.CF | 353 ± 9 | 104 ± 2 | loss of fluoromethane |
| CCN=C=C(C)CF | 402 ± 2 | 16 ± 2 |  |

* * *

# CN=C=C(N)B/C(N)=C(/N)P

| product | barrier (kJ/mol) | reaction energy (kJ/mol) | kind |
|---|---|---|---|
| C[N+]#CC(N)[BH-]1N/C1=C(\N)P | 264 ± 3 | 140 ± 3 |  |

* * *

# CCOBC=O.O[C@@H]1C[C@H]1CS

| product | barrier (kJ/mol) | reaction energy (kJ/mol) | kind |
|---|---|---|---|
| C=O.CCOBSC[C@@H]1C[C@H]1O | 135 ± 4 | -80 ± 4 |  |
| CCO[BH-]([OH2+])C=O.SCC1=CC1 | 337 ± 4 | 103 ± 4 |  |

* * *

# C/C=C/C(S)=C\F

| product | barrier (kJ/mol) | reaction energy (kJ/mol) | kind |
|---|---|---|---|
| C[C@@H]1C=C(S)[C@@H]1F | 199 ± 2 | 29 ± 2 | ring closure (ring of 4) |
| C/C=C/C(=S)CF | 218 ± 2 | -7 ± 2 | [1,3] hydrogen shift |

* * *

# CC(C)C(N)O

| product | barrier (kJ/mol) | reaction energy (kJ/mol) | kind |
|---|---|---|---|
| CC(C)C=O.N | 172 ± 2 | 42 ± 2 | loss of ammonia |
| CC(C)C=N.O | 224 ± 2 | 53 ± 2 | loss of water |
| CC(C)=CN.O | 249 ± 2 | 57 ± 2 | loss of water |
| CC(C)C(N)=O.[H][H] | 323 ± 2 | 32 ± 2 | loss of hydrogen |
| CCC.NC=O | 344 ± 2 | 3 ± 2 |  |
| CC(C)=CO.N | 349 ± 2 | 72 ± 2 | loss of ammonia |
| CC(C)C(=N)O.[H][H] | 397 ± 2 | 79 ± 2 | loss of hydrogen |

* * *

# C=C(Cl)C1=C(C)OC(C)CN1

| product | barrier (kJ/mol) | reaction energy (kJ/mol) | kind |
|---|---|---|---|
| C=C1OC(C)CN/C1=C(/C)Cl | 166 ± 3 | 6 ± 3 | [1,5] hydrogen shift |
| C=CCN/C(C(=C)Cl)=C(/C)O | 283 ± 3 | 55 ± 3 |  |
| C=C(Cl)C1=C(C)O[C-](C)C[NH2+]1 | 324 ± 3 | 285 ± 3 | hydrogen shift |